Lowest calculated barriers found (gas phase, electronic energies; products apart; closed-shell steps only; from a machine-learned potential)

{"reactant": "CN[Si@@]1(N)[C@H]2O[C@H]21", "reactions_kcal_mol": [{"product": "CN/[Si](N)=C/C=O", "barrier": 30, "reaction_energy": -45, "error": 1}, {"product": "C/N=[Si](N)/C=C/O", "barrier": 63, "reaction_energy": -26, "error": 1}, {"product": "CN[Si]1(N)[C]OC1", "barrier": 64, "reaction_energy": 13, "error": 1}]}

{"reactant": "C[C@H]1CN[C@H](C)C1", "reactions_kcal_mol": [{"product": "C=CCC(C)CN", "barrier": 68, "reaction_energy": 14, "error": 1}, {"product": "C/C=N/CC(C)C", "barrier": 103, "reaction_energy": 7, "error": 1}]}

{"reactant": "CC(C=O)CCS", "reactions_kcal_mol": [{"product": "C[C@H]1CCS[C@H]1O", "barrier": 36, "reaction_energy": -10, "error": 1}, {"product": "C/C=C\\O.C=CS", "barrier": 61, "reaction_energy": 33, "error": 1}, {"product": "CCCCSC=O", "barrier": 75, "reaction_energy": -6, "error": 1}, {"product": "C/C(=C/O)CCS", "barrier": 75, "reaction_energy": 7, "error": 1, "type": "[1,3] hydrogen shift"}, {"product": "CC1CCSOC1", "barrier": 76, "reaction_energy": 7, "error": 2}, {"product": "C[C@H]1C[C@@H](S)[C@H]1O", "barrier": 88, "reaction_energy": 11, "error": 1}]}

{"reactant": "C/C=N/N=C(\\CCl)NC", "reactions_kcal_mol": [{"product": "CN[C@]1(CCl)N=N[C@H]1C", "barrier": 47, "reaction_energy": 23, "error": 1, "type": "ring closure (ring of 4)"}, {"product": "C/C=N/N/C(CCl)=N/C", "barrier": 48, "reaction_energy": 9, "error": 1, "type": "[1,3] hydrogen shift"}, {"product": "C=CN/N=C(\\CCl)NC", "barrier": 70, "reaction_energy": 13, "error": 1, "type": "[1,3] hydrogen shift"}, {"product": "C/C=N/N=C=NC.CCl", "barrier": 103, "reaction_energy": 32, "error": 1, "type": "loss of chloromethane"}]}